Easiest reactions found, calculated (electronic energies, gas phase; products apart; closed-shell steps only; machine-learned potential)

reaction, reaction energy, barrier (kcal/mol)
FC#CCCBr>>Br.C=CC#CF,+19.4 ± 0.5,60.2 ± 0.5
FC#CCCBr>>FC(Br)=C1CC1,-8.3 ± 0.4,68.7 ± 2.0
FC#CCCBr>>F[C]/C=C\CBr,+22.8 ± 0.4,73.8 ± 0.4
FC#CCCBr>>C=C=C(F)CBr,-13.6 ± 0.4,79.1 ± 0.5